Computed reactions and their energies (gas phase, no zero-point energy; relative to the pair in contact; closed-shell steps only; ±0.5 kcal/mol)

N#CCN=C=[N-].O

| product | reaction energy (kcal/mol) |
|---|---|
| [N-]=C=NCC(=N)O | -2 |